Computed reactions, easiest found (electronic energies, gas phase; reactants and products apart; closed-shell steps only; machine-learned potential)

N#CSNCl.O/C=N\C=C\S

| product | reaction energy (kJ/mol) | barrier (kJ/mol) |
|---|---|---|
| N=C(SNCl)C(C=S)/N=C\O | -76 ± 3 | 96 ± 3 |

F[C@@H](Cl)[C@@H]1C=N1.O=CSCS

| product | reaction energy (kJ/mol) | barrier (kJ/mol) |
|---|---|---|
| O[C@H](SCS)[C@H]1N=C1[C@@H](F)Cl | -32 ± 3 | 205 ± 3 |
| O=CSCS/C=N/CC(F)Cl | -181 ± 3 | 245 ± 3 |

NC=C1OCNCO1

| product | reaction energy (kJ/mol) | barrier (kJ/mol) |
|---|---|---|
| C=NCOC(=O)CN | -53 ± 2 | 185 ± 2 |
| NC1CNCOC1=O | -114 ± 2 | 206 ± 3 |
| C=NCO/C(O)=C/N | 47 ± 2 | 210 ± 3 |

C=NC1=NOC(CCS)CC1

| product | reaction energy (kJ/mol) | barrier (kJ/mol) |
|---|---|---|
| C=NC(=N)CCC(=O)CCS | -136 ± 3 | 229 ± 9 |
| C=N/C(CC/C=C/CS)=N/O | 44 ± 3 | 273 ± 3 |
| C=CCCS.C=NC(=C)N=O | 220 ± 9 | 276 ± 3 |
| C=N/C(C/C=C/CCS)=N/O | 46 ± 3 | 328 ± 3 |
| C=NC(C/C=C/CCS)N=O | 130 ± 3 | 349 ± 3 |

C/C=C(C)/C(=C\C)CF

| product | reaction energy (kJ/mol) | barrier (kJ/mol) |
|---|---|---|
| C.C=CC(=C=CC)CF | 134 ± 3 | 391 ± 3 |

NNCCO/C=N/CC=O

| product | reaction energy (kJ/mol) | barrier (kJ/mol) |
|---|---|---|
| NN(/C=N/CC=O)CCO | -21 ± 3 | 191 ± 3 |
| NNCCOC1N=CCO1 | 3 ± 3 | 251 ± 3 |
| NNCCN(C=O)CC=O | -67 ± 3 | 253 ± 3 |
| NNCCO/C=N/C=C/O | 23 ± 3 | 290 ± 3 |
| N.N=CCO/C=N/CC=O | -43 ± 3 | 299 ± 3 |
| N[NH2+][CH-]CO/C=N/CC=O | 241 ± 3 | 356 ± 3 |